Calculated barriers (gas phase, electronic energies; closed-shell steps only; machine-learned potential, ±0.5 kcal/mol)

Start: O/N=C(\F)CCS
* F.[O-][N+]#CCCS, barrier 44.4 kcal/mol  (loss of hydrogen fluoride)
* C/C(F)=N/O.C=S, barrier 86.7 kcal/mol

Start: C/C(Br)=C(/C)C=S
* CC1=CSCC1Br, barrier 62.2 kcal/mol
* Br.C=C=C(C)C=S, barrier 66.6 kcal/mol  (loss of hydrogen bromide)
* CC1=C(Br)CC1S, barrier 76.2 kcal/mol

Start: C=NSC(=O)C#CB1CN1
* O=C=C=C(CN=S)B1CN1, barrier 33.0 kcal/mol  ([3,3] sigmatropic shift)
* C=NBC#CC(=O)SN=C, barrier 62.2 kcal/mol
* OC1=C=C(B2CN2)C=NS1, barrier 71.5 kcal/mol